Loss of hydrogen bromide, calculated barrier and reaction energy (gas phase, no zero-point energy; products apart; closed-shell steps only; ±0.02 eV)

(barrier, reaction energy; eV)
- CO[C@H](Br)C[C@@H](C)N → Br.CO/C=C\C(C)N: 1.65, +1.08
- CCCC(=C=O)CCBr → Br.C=CC(=C=O)CCC: 2.48, +0.71
- C=C/C(Br)=N/O → Br.C=CC#[N+][O-]: 1.53, +1.23
- CSC1(Br)C[SiH2]1 → Br.CSC1=C[SiH2]1: 1.71, +0.82
- C/C=C1\C[C@H](O)C[C@H]1[C@@H](S)Br → Br.C/C=C1\C[C@H](O)C[C@H]1C=S: 1.52, +0.77
- NC/C=C(\F)NCBr → Br.C=N/C(F)=C/CN: 1.37, +0.82